Loss of hydrogen fluoride, calculated reaction energy and barrier (electronic energies, gas phase; relative to the pair in contact; products in contact; closed-shell steps only; from a machine-learned potential, ±0.6 kcal/mol)

reaction energy, barrier in kcal/mol
C=C/C=C/CF.C=[OH+] → C=C[CH+]C=C.C=O.F: -6.0, 1.3
C=C/C=C/C(F)F.[OH3+] → C=C[CH+]/C=C/F.F.O: -7.4, 3.5
C=C(C)CC(C)=O.[F-] → C#CC.C=C(C)[O-].F: 38.9, 50.9
C/C=C\C(=O)OC.[F-] → C=CC#C[O-].CO.F: 14.7, 53.3
C#CC(=C)C.[F-] → C=C=C.F.[C-]#C: 45.3, 54.7
C/C=C\C(F)(F)F.[F-] → C#CC.F.F[C-](F)F: 50.0, 61.2
C=C/C=C/CF.[Cl-] → C=C=CC=C.F.[Cl-]: 1.4, 62.3
C/C=C\C(=O)OC.[F-] → C#CC.CO[C-]=O.F: 54.0, 64.2
C/C=C\C(F)(F)F.[F-] → C.F.[C-]#CC(F)(F)F: 20.0, 70.1